Computed barriers for different R in [R]C(O)=CC(C)=O ([1,3] hydrogen shift) (gas phase, electronic energies; closed-shell steps only; lowest routes found)

R = silyl: CC(=O)/C=C(\O)[SiH3] → C=C(O)/C=C(\O)[SiH3]

R,barrier / kcal/mol,reaction energy / kcal/mol
silyl,68.6 ± 0.5,16.4 ± 0.5
oxiranyl,75.2 ± 0.4,17.8 ± 0.4
acetyl,72.4 ± 0.4,12.2 ± 0.4
aminomethyl,73.8 ± 0.6,17.0 ± 0.6
methoxy,66.1 ± 0.3,11.1 ± 0.3
ethyl,79.0 ± 0.3,18.6 ± 0.3
cyclobutyl,78.9 ± 0.4,18.4 ± 0.4
H,68.5 ± 0.2,17.2 ± 0.2